Computed reactions and their energies (gas phase, electronic energies; products apart; closed-shell steps only; machine-learned potential, ±0.03 eV)

CC(=O)N[C@@H]1CC[C@H](C#N)C1

| product | reaction energy (eV) | kind |
|---|---|---|
| CC(=O)N1C(=N)[C@H]2CC[C@@H]1C2 | 0.09 |  |
| CC(=O)N1N[C][C@H]2CC[C@@H]1C2 | 2.70 |  |
| C.N#C[C@H]1CC[C@@H](N=C=O)C1 | 0.76 | loss of methane |
| C=CC(CC=C=N)NC(C)=O | 1.91 |  |